[4+2] cycloaddition: 10 computed examples (gas phase, electronic energies; relative to separate molecules; ±0.04 eV)

barrier, reaction energy in eV
C=C=C(C)C=C.NC(=O)C1=CS1 → C=C1C(C)=CC[C@@]2(C(N)=O)S[C@@H]12: 0.26, -4.23
C=C(C)C=C=N.C=C(F)C1=CC1 → C=C(F)[C@@]12CC(C)=CC(=N)[C@@H]1C2: 0.74, -3.55
C=C1C(=N)C1S.OC1C=C1CS → O[C@@H]1[C@H]2CC3=C(N[C@@]12CS)[C@@H]3S: 0.79, -2.06
C=C1N/C1=C\C.CC1C=C1P → C[C@@H]1C2=C(C[C@@H]3[C@@H](C)[C@]13P)N2: 1.10, -1.55
C=C=C1C=CN1.ClCC=C1NN1 → C=C1C2=C[C@@H](N2)C2(NN2)[C@@H]1CCl: 1.22, -1.15
C#CC(=N)SC.ClC1C=NO1 → CSC1=C=CN2O[C@@H](Cl)[C@@H]2N1: 1.26, -0.20
CC=C=C=CS.S=c1occs1 → C[C@@H]1C#C[C@H](S)S[C@@]12OC=CS2: 1.32, 0.10
N/C(O)=C\N=O.OC#CC=S → N[C@@]1(O)C(O)=C=CS[C@H]1N=O: 1.34, -0.84
C#CC(=N)Cl.CC(C#N)CS → CC(CS)C1=NC=C=C(Cl)N1: 1.40, -0.44
CC=C=C=CS.S=c1occs1 → C[C@@H]1C#C[C@H](S)[C@@H]2OC(=S)S[C@@H]21: 1.45, -0.22